Computed reactions, easiest found (gas phase, electronic energies; reactants and products apart; from a machine-learned potential, ±0.6 kcal/mol)

product, barrier, reaction energy (kcal/mol)

Reactions of OC12OC(=S)N1SS2
O=C=S.OC1=NSS1	17.5	-34.6  (retro-[2+2] cycloaddition)
O=C1OC(=S)N1SS	21.9	-31.3
O=C(O)SSN=C=S	24.2	-43.5

* * *

Reactions of CCB(C)SC.OCC1=C2CP12
CCB(C)SCC1CP=C1CO	31.1	-62.9